Easiest reactions found, calculated (gas phase, no zero-point energy; reactants and products apart; closed-shell steps only)

Reactant: F/C(Cl)=C1\CC2(CN2)CO1
Product: C/N=C1/CO/C(=C(/F)Cl)C1
Barrier: 2.84 ± 0.03 eV
Reaction energy: -0.53 ± 0.03 eV

Reactant: F/C(Cl)=C1\CC2(CN2)CO1
Product: C/C(OCC1=NC1)=C(\F)Cl
Barrier: 4.39 ± 0.03 eV
Reaction energy: 1.03 ± 0.03 eV

Reactant: ClC1=CN2NC12.FCS
Product: FCSN1C=C(Cl)[CH-][NH2+]1
Barrier: 2.05 ± 0.03 eV
Reaction energy: -0.04 ± 0.03 eV

Reactant: N[C@@H]1C=NC(=O)[C@](F)(Cl)O1
Product: N/C=C/N=C=O.O=C(F)Cl
Barrier: 1.48 ± 0.03 eV
Reaction energy: -0.12 ± 0.03 eV

Reactant: N[C@@H]1C=NC(=O)[C@](F)(Cl)O1
Product: N/C=C\N=C=O.O=C(F)Cl
Barrier: 1.50 ± 0.03 eV
Reaction energy: -0.26 ± 0.03 eV

Reactant: N[C@@H]1C=NC(=O)[C@](F)(Cl)O1
Product: N=C/C=N\C(=O)C(O)(F)Cl
Barrier: 1.80 ± 0.04 eV
Reaction energy: 0.26 ± 0.03 eV

Reactant: N[C@@H]1C=NC(=O)[C@](F)(Cl)O1
Product: O[C@@]12N=C[C@@H](N1)O[C@@]2(F)Cl
Barrier: 2.88 ± 0.03 eV
Reaction energy: 0.26 ± 0.03 eV

Reactant: N[C@@H]1C=NC(=O)[C@](F)(Cl)O1
Product: N=C[C@H]1NC(=O)[C@](F)(Cl)O1
Barrier: 2.94 ± 0.03 eV
Reaction energy: -0.39 ± 0.03 eV

Reactant: N[C@@H]1C=NC(=O)[C@](F)(Cl)O1
Product: O=C1N[C@H]2N[C@H]2O[C@@]1(F)Cl
Barrier: 2.95 ± 0.03 eV
Reaction energy: 0.31 ± 0.03 eV

Reactant: N[C@@H]1C=NC(=O)[C@](F)(Cl)O1
Product: NC1=CN=C(O)C(F)(Cl)O1
Barrier: 3.42 ± 0.04 eV
Reaction energy: -0.23 ± 0.03 eV

Reactant: N[C@@H]1C=NC(=O)[C@](F)(Cl)O1
Product: C=NC(=O)C(F)(Cl)OC=N
Barrier: 3.69 ± 0.09 eV
Reaction energy: 0.78 ± 0.03 eV

Reactant: CN1CCC(=S)NC1
Product: CN1CCC(S)=NC1
Barrier: 1.53 ± 0.02 eV
Reaction energy: 0.35 ± 0.02 eV

Reactant: CN1CCC(=S)NC1
Product: C[NH+]1CCC([S-])=NC1
Barrier: 2.52 ± 0.02 eV
Reaction energy: 1.57 ± 0.02 eV

Reactant: CN1CCC(=S)NC1
Product: C[NH+]1CC=C([S-])NC1
Barrier: 2.60 ± 0.02 eV
Reaction energy: 1.80 ± 0.02 eV

Reactant: CN1CCC(=S)NC1
Product: CN(C=N)CCC=S
Barrier: 2.85 ± 0.02 eV
Reaction energy: 0.79 ± 0.03 eV

Reactant: CN1CCC(=S)NC1
Product: CN1CC=C([S-])[NH2+]C1
Barrier: 3.56 ± 0.02 eV
Reaction energy: 1.40 ± 0.02 eV

Reactant: C=CC(O)(CC)/C(S)=N\C
Product: C=CC(O)(CC)C(=S)NC
Barrier: 1.24 ± 0.03 eV
Reaction energy: -0.93 ± 0.03 eV

Reactant: CC(=S)CC#N.ClC=C(Cl)Cl
Product: CC(=S)C=C=NC(Cl)(Cl)CCl
Barrier: 1.78 ± 0.03 eV
Reaction energy: -0.12 ± 0.03 eV

Reactant: CC(=S)CC#N.ClC=C(Cl)Cl
Product: CC(=S)C=C=NC(Cl)C(Cl)Cl
Barrier: 1.86 ± 0.03 eV
Reaction energy: -0.12 ± 0.03 eV

Reactant: CC(=S)CC#N.ClC=C(Cl)Cl
Product: C[C@@]12CC1=NC(Cl)(Cl)[C@H](Cl)S2
Barrier: 2.15 ± 0.04 eV
Reaction energy: 0.38 ± 0.03 eV

Reactant: CC1=C(O)C1F.NNC(O)C=S
Product: C=C1[C@@H](F)[C@@]1(O)SC[C@@H](O)NN
Barrier: 1.23 ± 0.04 eV
Reaction energy: -0.98 ± 0.04 eV

Reactant: C1=NCN2CCC=12
Product: C=[N+]1CC[C-]1C#N
Barrier: 0.54 ± 0.02 eV
Reaction energy: -1.89 ± 0.02 eV

Reactant: C=CC1=C(Br)C1C=C
Product: BrC1=C=CCCC=C1
Barrier: 0.95 ± 0.02 eV
Reaction energy: -0.85 ± 0.02 eV

Reactant: C=CC1=C(Br)C1C=C
Product: C=C=C=C(Br)/C=C/C
Barrier: 2.19 ± 0.02 eV
Reaction energy: -0.56 ± 0.02 eV

Reactant: C=CC1=C(Br)C1C=C
Product: C=CC1=C(Br)C/1=C/C
Barrier: 2.71 ± 0.02 eV
Reaction energy: 0.14 ± 0.02 eV

Reactant: C#C/C(C(=O)C(=O)F)=C(\C)Br
Product: C=C=C(C(=C)Br)C(=O)C(=O)F
Barrier: 2.21 ± 0.03 eV
Reaction energy: -0.07 ± 0.03 eV

Reactant: C#C/C(C(=O)C(=O)F)=C(\C)Br
Product: C=C(Br)c1ccoc1C(=O)F
Barrier: 2.95 ± 0.09 eV
Reaction energy: -1.50 ± 0.03 eV

Reactant: C#C/C(C(=O)C(=O)F)=C(\C)Br
Product: C[C@@]1(Br)C2=C=CO[C@]21C(=O)F
Barrier: 2.95 ± 0.03 eV
Reaction energy: 2.89 ± 0.03 eV

Reactant: C#C/C(C(=O)C(=O)F)=C(\C)Br
Product: C[C@@]1(Br)O[C@@]2(F)C=C=C1C2=O
Barrier: 3.55 ± 0.03 eV
Reaction energy: 2.60 ± 0.03 eV

Reactant: C#C/C(C(=O)C(=O)F)=C(\C)Br
Product: C#C/C(C(=C)Br)=C(\O)C(=O)F
Barrier: 3.58 ± 0.04 eV
Reaction energy: 0.18 ± 0.03 eV

Reactant: C[C@@]12O[C@]1(F)[SiH2]C2=O
Product: CC(=C=O)OC(F)=[SiH2]
Barrier: 1.87 ± 0.02 eV
Reaction energy: 1.42 ± 0.02 eV

Reactant: C[C@@]12O[C@]1(F)[SiH2]C2=O
Product: CC1=C(F)O[SiH2]C1=O
Barrier: 1.99 ± 0.09 eV
Reaction energy: -2.71 ± 0.02 eV

Reactant: C[C@@]12O[C@]1(F)[SiH2]C2=O
Product: CC1=C(F)[SiH2]C(=O)O1
Barrier: 2.02 ± 0.02 eV
Reaction energy: -1.55 ± 0.02 eV

Reactant: C[C@@]12O[C@]1(F)[SiH2]C2=O
Product: C=C1C(=O)[SiH2]C1(O)F
Barrier: 2.50 ± 0.03 eV
Reaction energy: -0.40 ± 0.02 eV

Reactant: C[C@@]12O[C@]1(F)[SiH2]C2=O
Product: CC1(O)C(=O)[SiH]=C1F
Barrier: 2.58 ± 0.02 eV
Reaction energy: 0.31 ± 0.02 eV

Reactant: CC1=C(N)C1CN
Product: C=N.CC1C=C1N
Barrier: 2.02 ± 0.02 eV
Reaction energy: 1.10 ± 0.02 eV

Reactant: CC1=C(N)C1CN
Product: C[C@@H]1[C@H]2CN[C@@]12N
Barrier: 2.22 ± 0.02 eV
Reaction energy: -0.46 ± 0.02 eV

Reactant: CC1=C(N)C1CN
Product: C=N.CC1=CC1N
Barrier: 2.37 ± 0.02 eV
Reaction energy: 1.17 ± 0.02 eV

Reactant: CC1=C(N)C1CN
Product: CC1=CC1=N.CN
Barrier: 3.59 ± 0.02 eV
Reaction energy: 0.93 ± 0.02 eV